Isomers by computed energy, eV (gas phase, electronic energies; best shapes found; ±0.02 eV)

C=CC(=C=O)CF  0.00
O=C1CC/C1=C/F  0.10
O=C=CC/C=C/F  0.15
OC1=CC/C1=C/F  0.63

---

NCC(N)C=O  0.00
CNC(O)C=N  0.27
N[C@H]1CN[C@H]1O  0.55
[NH3+][CH-]CNC=O  1.78

---

CN(C#[O+])[B-](F)(F)F  0.00
C[O+]=C=N[B-](F)(F)F  1.11
CO/C(F)=N/B(F)F  1.25

---

CC(C#N)C(=O)[O-]  0.00
N=C1C=C([O-])OC1  0.84
CO/C([O-])=C\C#N  0.89
O=C1C=[C-]NCO1  2.55
CO/C(O)=[C-]\C#N  2.89
[CH2-]OC(=O)CC#N  2.92